Computed reactions and barriers (gas phase, electronic energies; relative to separate molecules; from a machine-learned potential, ±0.8 kcal/mol)

CPC1=[C:1](C)[CH2:2]1.C[C@@H]1O[C@@H]1[BH2:3]>>CP/C(=[C:1](\C)[BH:3][C@H]1O[C@H]1C)[CH3:2]
broken C1-C2, B3-H4; formed C1-B3, C2-H4
barrier 14 kcal/mol, energy change -62 kcal/mol